Computed reactions, easiest found (gas phase, no zero-point energy; products in contact; from a machine-learned potential, ±0.6 kcal/mol)

{
 "reactant": "C=C(CC[O-])[N+](=O)[O-]",
 "reactions_kcal_mol": [
  {
   "product": "[O-][N+]([O-])=C1CCOC1",
   "barrier": 3.9,
   "reaction_energy": -20.5,
   "type": "ring closure (ring of 5)"
  },
  {
   "product": "C=C=C.C=O.O=N[O-]",
   "barrier": 28.4,
   "reaction_energy": 6.5
  }
 ]
}